Calculated reaction path (gas phase, electronic energies; ±6 kJ/mol)

CC=C=C(CCS)SCC → C/C=C/C1(SCC)CCS1

Reactant (Å):
C -0.930 -0.523 -2.565
C -1.163 -0.490 -1.080
C -0.227 -0.274 -0.189
C 0.716 -0.055 0.693
C 1.522 -1.147 1.356
C 1.325 -2.528 0.754
S 2.117 -2.770 -0.860
S 1.170 1.559 1.257
C -0.078 2.593 0.466
C -1.436 2.543 1.146
H -1.601 0.170 -3.072
H -1.127 -1.519 -2.965
H 0.094 -0.246 -2.805
H -2.180 -0.665 -0.738
H 1.235 -1.178 2.412
H 2.579 -0.876 1.320
H 0.268 -2.771 0.675
H 1.794 -3.273 1.394
H 1.380 -1.879 -1.529
H 0.340 3.599 0.497
H -0.144 2.294 -0.580
H -1.362 2.887 2.176
H -1.827 1.528 1.153
H -2.145 3.180 0.617

Transition state (Å), 149 kJ/mol above it:
C -0.867 -0.373 -2.788
C -0.741 -0.132 -1.321
C 0.372 -0.493 -0.613
C 0.766 -0.255 0.696
C 1.788 -1.158 1.356
C 1.664 -2.631 1.006
S 2.033 -2.997 -0.733
S 0.418 1.106 1.700
C -0.430 2.337 0.679
C -1.923 2.395 0.964
H -1.223 0.519 -3.309
H -1.587 -1.169 -2.993
H 0.090 -0.661 -3.220
H -1.616 0.233 -0.796
H 1.711 -1.045 2.441
H 2.781 -0.789 1.072
H 0.668 -2.995 1.262
H 2.391 -3.200 1.588
H 1.095 -1.170 -1.139
H 0.045 3.284 0.929
H -0.214 2.112 -0.362
H -2.106 2.626 2.012
H -2.403 1.443 0.746
H -2.392 3.168 0.355

Product (Å), at -47 kJ/mol:
C -0.267 -0.286 -3.505
C -0.403 -0.444 -2.024
C 0.625 -0.671 -1.206
C 0.549 -0.895 0.266
C 1.778 -0.449 1.093
C 1.834 -1.683 1.997
S 0.871 -2.649 0.771
S -1.012 -0.425 1.056
C -1.020 1.368 0.792
C -2.123 1.977 1.643
H -0.657 0.679 -3.833
H -0.835 -1.054 -4.029
H 0.774 -0.360 -3.813
H -1.401 -0.387 -1.602
H 1.674 0.512 1.597
H 2.651 -0.421 0.442
H 1.268 -1.568 2.918
H 2.821 -2.084 2.201
H 1.626 -0.753 -1.619
H -0.048 1.773 1.075
H -1.179 1.582 -0.264
H -1.947 1.785 2.701
H -3.092 1.556 1.380
H -2.169 3.054 1.490

Bond lengths, start to saddle to product (Å; atoms in order): S7–H19 1.34, 2.09, 3.14; C3–H19 2.64, 1.12, 1.09; C4–S7 3.43, 3.34, 1.85